Computed reactions and their energies (gas phase, no zero-point energy; products apart; machine-learned potential)

CC1=CC=[C:1]2C=C(C(Cl)Br)[N:2]12 → CC1=CC=[C:1]=CC(C(Cl)Br)=[N:2]1 (ring opening): broken C1-N2; reaction energy -2.4 ± 0.8 kcal/mol

C[C:1]1=CC=C2C=[C:3](C(Cl)Br)[N:2]21 → C[C@:1]12C=CC(=[N:2]1)C=[C:3]2[C@@H](Cl)Br ([1,5] shift of a group): broken N2-C3; formed C1-C3; reaction energy 62.8 ± 2.1 kcal/mol

CC1=C[CH:1]=C2C=C([CH:2](Cl)Br)N12 → CC1=C[CH2:1]C2=C/C(=[C:2](\Cl)Br)N12 ([1,5] hydrogen shift): broken C2-H3; formed C1-H3; reaction energy 5.4 ± 0.8 kcal/mol

* * *

C/C=C(\NC)[CH:1]([OH:2])[F:3] → C/C=C(\NC)[CH:1]=[O:2].[FH:3] (loss of hydrogen fluoride): broken C1-F3, O2-H4; formed F3-H4; reaction energy 5.4 ± 0.6 kcal/mol

C/C=[C:1](\NC)[CH:2](F)[OH:3] → C/C=[CH:1]\NC.F[CH:2]=[O:3] (fragmentation): broken C1-C2, O3-H4; formed C1-H4; reaction energy 10.3 ± 0.6 kcal/mol

* * *

C/C(C=O)=C1/N(C)[CH2:2][O:1]1 → C/C(C=O)=C(/[N+](C)=[CH2:2])[O-:1] (ring opening): broken O1-C2; reaction energy -0.6 ± 0.6 kcal/mol

C/C(C=O)=[C:1]1\[O:2][CH2:3][N:4]1C → CC(C=O)=[C:1]=[N:4]C.[O:2]=[CH2:3] (retro-[2+2] cycloaddition): broken C1-O2, C3-N4; reaction energy 15.6 ± 0.6 kcal/mol

C/C(C=[O:1])=C1\O[CH2:2]N1C → C/C(=C/[OH:1])[C-]1O[CH:2]=[N+]1C ([1,6] hydrogen shift): broken C2-H3; formed O1-H3; reaction energy 41.3 ± 0.6 kcal/mol

C/C(C=[O:1])=[C:2]1\OCN1[CH3:3] → C/C(=C/[OH:1])[C:2]12OCN1[CH2:3]2 (rearrangement): broken C3-H4; formed O1-H4, C2-C3; reaction energy 22.4 ± 0.6 kcal/mol